Computed reactions and barriers (gas phase, no zero-point energy; products apart; closed-shell steps only; machine-learned potential, ±0.6 kcal/mol)

CC(C)/[N:2]=C(\C[SiH3])N=[CH2:1] → CC(C)[N:2]1C(C[SiH3])=N[CH2:1]1 (ring closure (ring of 4)): formed C1–N2; ΔE 7.2 kcal/mol; Ea = 37.1 kcal/mol

CC(C)/N=[C:2](/N=[CH2:1])[CH2:3][SiH3:4] → CC(C)N=[C:2]=N[CH3:1].[CH2:3]=[SiH2:4] (fragmentation): broken C2–C3, Si4–H5; formed C1–H5; ΔE 41.3 kcal/mol; Ea = 62.6 kcal/mol

C=N/C(=N/[CH:2](C)[CH3:3])[CH2:1][SiH3] → C=NC(/N=[CH:2]\C)=[CH:1]/[SiH3].[CH4:3] (loss of methane): broken C1–H4, C2–C3; formed C3–H4; ΔE 22.5 kcal/mol; Ea = 85.5 kcal/mol

C=N/C(=N/C(C)[CH3:3])[CH2:1][SiH3:2] → C=N/C(=N/C(C)[CH2:3][SiH3:2])[CH3:1] (rearrangement): broken C1–Si2, C3–H4; formed C1–H4, Si2–C3; ΔE 1.6 kcal/mol; Ea = 88.4 kcal/mol

* * *

CC1(C)CN=[CH:3][CH2:2][BH:1]1 → CC(C)(CN=[CH2:3])[B:1]=[CH2:2] (rearrangement): broken B1–H4, C2–C3; formed C3–H4; ΔE 35.3 kcal/mol; Ea = 52.1 kcal/mol

C[C:1]1(C)CN=C[CH2:3][BH:2]1 → C[CH:1](C)C/N=C\[CH:3]=[BH:2] (rearrangement): broken C1–B2, C3–H4; formed C1–H4; ΔE 33.0 kcal/mol; Ea = 56.1 kcal/mol

* * *

CC(C)[C:1]([SiH2]O)([CH3:2])[NH2:3] → CC(C)[C:1]([SiH2]O)=[CH2:2].[NH3:3] (loss of ammonia): broken C1–N3, C2–H4; formed N3–H4; ΔE 12.3 kcal/mol; Ea = 69.4 kcal/mol

CC(C)C(C)([NH2:1])[SiH2:2]O → CC(C)[C@]1(C)[NH:1][Si@H:2]1O.[H:3][H:4] (loss of hydrogen): broken N1–H3, Si2–H4; formed N1–Si2, H3–H4; ΔE 29.8 kcal/mol; Ea = 71.7 kcal/mol

CC(C)[C:1](C)([NH2:2])[SiH2:3][OH:4] → CC(C)[CH:1](C)[NH2+:2][SiH2:3][O-:4] (rearrangement): broken C1–Si3, O4–H5; formed C1–H5, N2–Si3; ΔE 4.8 kcal/mol; Ea = 73.8 kcal/mol

C[CH:1](C)[C:2](C)([SiH2]O)[NH2:3] → C[C:2]([SiH2]O)=[NH:3].C[CH2:1]C (fragmentation): broken C1–C2, N3–H4; formed C1–H4; ΔE 14.7 kcal/mol; Ea = 97.9 kcal/mol